Calculated barriers (electronic energies, gas phase; relative to separate molecules; from a machine-learned potential, ±0.4 kcal/mol)

{
  "reactant": "C#CCCF.S",
  "reactions_kcal_mol": [
    {
      "product": "C=C(S)CCF",
      "barrier": 49.4,
      "type": "addition"
    },
    {
      "product": "FCC/C=C/S",
      "barrier": 57.6,
      "type": "addition"
    }
  ]
}